Lowest calculated barriers found (electronic energies, gas phase; reactants and products apart; closed-shell steps only; from a machine-learned potential)

{"reactant": "CP1CSC1=O.NC(=O)C(O)=S", "reactions_ev": [{"product": "CP1CSC1(O)SC(=O)C(N)=O", "barrier": 0.66, "reaction_energy": -0.08, "error": 0.04, "type": "addition"}, {"product": "CP(CS)C(=O)NC(=O)C(O)=S", "barrier": 2.21, "reaction_energy": -0.16, "error": 0.04}]}

---

{"reactant": "ONC(S)PCl.S=C1CC12CO2", "reactions_ev": [{"product": "S=C(C[C@H]1CO1)ON[C@H](S)PCl", "barrier": 2.26, "reaction_energy": -2.49, "error": 0.04}]}

---

{"reactant": "O=C1BOCC(=O)C1", "reactions_ev": [{"product": "O=C1CBOC1.[C-]#[O+]", "barrier": 1.12, "reaction_energy": -0.23, "error": 0.02, "type": "loss of carbon monoxide"}, {"product": "C=C1COBO1.[C-]#[O+]", "barrier": 1.51, "reaction_energy": -1.05, "error": 0.02, "type": "loss of carbon monoxide"}, {"product": "O=C1C=C(O)BOC1", "barrier": 2.5, "reaction_energy": -0.35, "error": 0.03, "type": "[1,3] hydrogen shift"}, {"product": "O=C1BOCC(O)=C1", "barrier": 2.74, "reaction_energy": -0.03, "error": 0.02, "type": "[1,3] hydrogen shift"}, {"product": "O=C1BOC=C(O)C1", "barrier": 2.95, "reaction_energy": 0.38, "error": 0.02, "type": "[1,3] hydrogen shift"}, {"product": "CC(=O)CC(=O)B=O", "barrier": 3.53, "reaction_energy": -0.57, "error": 0.09}]}

---

{"reactant": "COC1(CC=O)[C@H]2CCC[C@@H]21", "reactions_ev": [{"product": "COC1(CC=O)C=CCCC1", "barrier": 1.19, "reaction_energy": -2.61, "error": 0.09}, {"product": "C=CO.COC1=C2CCCC21", "barrier": 2.84, "reaction_energy": 0.75, "error": 0.02}, {"product": "CO.O=CCC1=C2CCCC12", "barrier": 3.4, "reaction_energy": 0.21, "error": 0.02, "type": "loss of methanol"}]}